Calculated start, saddle point and product (electronic energies, gas phase; ±0.6 kcal/mol)

CC1(S)C=C=NOC1 → C/C(S)=C\C#N.C=O (retro-[4+2] cycloaddition)

15
reactant, positions in Å
C -0.365 0.834 -1.316
C -0.214 0.403 0.137
S -1.344 1.429 1.116
C 1.207 0.439 0.675
C 1.863 -0.549 0.079
N 1.565 -1.483 -0.711
O 0.271 -2.032 -0.332
C -0.585 -1.093 0.340
H -1.392 0.684 -1.646
H -0.108 1.886 -1.428
H 0.291 0.240 -1.950
H -1.054 0.889 2.306
H 1.488 0.936 1.590
H -0.587 -1.308 1.410
H -1.568 -1.295 -0.079

15
transition state, 2 kcal/mol above the reactant
C -0.371 0.805 -1.328
C -0.211 0.431 0.138
S -1.348 1.463 1.093
C 1.182 0.443 0.682
C 1.888 -0.492 0.027
N 1.768 -1.436 -0.733
O 0.163 -2.024 -0.367
C -0.571 -1.111 0.357
H -1.403 0.646 -1.636
H -0.113 1.850 -1.482
H 0.271 0.181 -1.945
H -1.075 0.924 2.289
H 1.425 0.818 1.664
H -0.541 -1.305 1.437
H -1.597 -1.213 -0.007

15
product, -64 kcal/mol relative to the reactant
C 0.052 0.703 -1.450
C 0.345 0.805 0.013
S -0.937 1.588 0.920
C 1.468 0.351 0.597
C 2.505 -0.268 -0.160
N 3.359 -0.769 -0.763
O -1.798 -1.801 -0.453
C -2.140 -1.618 0.689
H -0.859 0.125 -1.607
H -0.097 1.698 -1.872
H 0.870 0.214 -1.970
H -0.331 1.576 2.113
H 1.636 0.445 1.660
H -1.467 -1.832 1.534
H -3.139 -1.235 0.939

Bond lengths, start to saddle to product (Å; atoms in order): C2-C8 1.55, 1.60, 3.54; N6-O7 1.46, 1.75, 5.27


CC#CC(CC)(CCl)NC → C=N.CC=C=C(CC)CCl

24
reactant, positions in Å
C 2.821 -1.633 -1.119
C 1.625 -0.967 -0.612
C 0.623 -0.427 -0.211
C -0.570 0.250 0.326
C -0.564 1.730 -0.093
C -0.602 2.015 -1.586
C -1.867 -0.462 -0.088
Cl -1.928 -1.001 -1.787
N -0.608 0.252 1.798
C -0.211 -0.986 2.457
H 3.059 -1.282 -2.121
H 3.677 -1.434 -0.476
H 2.670 -2.710 -1.163
H -1.412 2.201 0.409
H 0.344 2.167 0.331
H -0.460 3.081 -1.757
H 0.191 1.478 -2.105
H -1.550 1.726 -2.030
H -2.706 0.209 0.076
H -2.003 -1.357 0.509
H -0.010 1.000 2.120
H -0.208 -0.813 3.532
H -0.936 -1.773 2.257
H 0.775 -1.347 2.150

24
transition state, 48 kcal/mol above the reactant
C 2.651 -1.943 -0.363
C 1.503 -1.144 0.168
C 0.689 -0.314 -0.418
C -0.513 0.310 -0.016
C -0.600 1.815 -0.225
C -0.795 2.251 -1.670
C -1.779 -0.465 -0.361
Cl -1.935 -0.876 -2.091
N -0.558 0.217 1.687
C -0.226 -0.858 2.383
H 2.902 -1.633 -1.372
H 3.531 -1.828 0.270
H 2.399 -3.004 -0.378
H -1.421 2.192 0.391
H 0.327 2.252 0.156
H -0.765 3.338 -1.734
H -0.012 1.844 -2.306
H -1.753 1.917 -2.065
H -2.659 0.109 -0.085
H -1.780 -1.413 0.169
H -0.015 1.023 1.979
H 0.474 -0.786 3.202
H -0.772 -1.778 2.232
H 1.253 -1.307 1.266

24
product, 13 kcal/mol relative to the reactant
C 3.169 -1.375 -0.929
C 2.157 -1.025 0.126
C 1.007 -0.453 -0.124
C -0.140 0.124 -0.399
C -0.304 1.624 -0.389
C -0.758 2.203 -1.728
C -1.343 -0.724 -0.694
Cl -1.529 -1.033 -2.461
N -1.693 -0.102 2.459
C -1.884 -0.688 3.570
H 2.807 -1.098 -1.917
H 4.111 -0.859 -0.744
H 3.373 -2.446 -0.922
H -1.039 1.876 0.380
H 0.643 2.074 -0.092
H -0.827 3.288 -1.661
H -0.054 1.949 -2.519
H -1.734 1.819 -2.018
H -2.256 -0.233 -0.369
H -1.269 -1.700 -0.231
H -0.709 -0.143 2.194
H -1.096 -1.165 4.153
H -2.889 -0.726 3.977
H 2.405 -1.265 1.155

Bond lengths, start to saddle to product (Å; atoms in order): C4-N9 1.47, 1.71, 3.26; C10-H24 1.09, 1.91, 4.96; C2-H24 2.91, 1.14, 1.09


C/C=C(/OC)OC(=O)Cl → C=CC(=O)OC.O=CCl

16
reactant, positions in Å
C -1.018 -0.310 2.158
C 0.283 -0.388 1.427
C 0.405 -0.546 0.116
O 1.564 -0.726 -0.535
C 1.815 0.222 -1.576
O -0.720 -0.681 -0.722
C -1.394 0.441 -0.992
O -1.134 1.549 -0.661
Cl -2.783 0.026 -1.958
H -1.848 -0.636 1.536
H -0.994 -0.940 3.046
H -1.218 0.711 2.483
H 1.208 -0.308 1.978
H 1.060 0.149 -2.358
H 2.784 -0.036 -1.986
H 1.831 1.233 -1.169

16
transition state, 50 kcal/mol above the reactant
C -1.056 -0.550 1.829
C 0.300 -0.698 1.441
C 0.500 -0.514 0.084
O 1.727 -0.549 -0.431
C 1.844 -0.127 -1.796
O -0.502 -0.196 -0.661
C -1.409 1.141 -0.037
O -0.837 2.170 -0.083
Cl -3.030 0.829 -0.689
H -1.794 -1.154 1.306
H -1.273 -0.396 2.880
H -1.422 0.515 1.187
H 1.123 -0.623 2.131
H 1.253 -0.768 -2.444
H 2.898 -0.218 -2.029
H 1.516 0.903 -1.904

16
product, -6 kcal/mol relative to the reactant
C -0.578 -1.732 2.643
C 0.515 -1.366 1.978
C 0.400 -0.619 0.707
O 1.606 -0.349 0.197
C 1.592 0.369 -1.044
O -0.640 -0.292 0.181
C -1.669 1.872 -1.901
O -0.830 2.699 -2.024
Cl -3.169 1.895 -2.838
H -1.557 -1.482 2.256
H -0.511 -2.277 3.572
H -1.637 1.013 -1.226
H 1.512 -1.590 2.325
H 1.050 -0.199 -1.796
H 2.632 0.478 -1.326
H 1.123 1.341 -0.918

Bond lengths, start to saddle to product (Å; atoms in order): C1-H12 1.09, 1.30, 4.86; O6-C7 1.34, 1.73, 3.17; C7-H12 3.49, 1.38, 1.09